[1,5] hydrogen shift, calculated (gas phase, electronic energies; closed-shell steps only; from a machine-learned potential)

barrier, reaction energy in kJ/mol
S=C1NC2CC(Cl)=C12>>SC1=C2C(Cl)=CC2N1  242 ± 2  72 ± 2
C=C=C1C=CC1=O>>C#CC1=C(O)C=C1  277 ± 1  177 ± 1
CC(=C\N)/C(=C\O)CN>>C/C(CN)=C(/C=O)CN  118 ± 3  -12 ± 3
CCC=C=C(C)C(=O)Br>>CCC#C/C(C)=C(\O)Br  216 ± 3  67 ± 3
C=C/C(O)=C/C(=C)F>>C=CC(=O)/C=C(\C)F  104 ± 2  -24 ± 2
CC#CC1=NCC1=O>>C=C=C=C1NCC1=O  274 ± 2  51 ± 2
C=COC([SiH3])/C=C/C(N)=O>>C=CO/C([SiH3])=C\C=C(\N)O  308 ± 3  70 ± 3
CC1=NC=C(F)C1>>CC1=CC(F)C=N1  153 ± 2  17 ± 2
C=C(C)SC(=S)C(O)F>>CC(C)=[S+]/C([S-])=C(/O)F  214 ± 3  98 ± 3
C/C=N/c1c[nH]oc1=O>>CC/N=C1/C=NOC1=O  427 ± 3  12 ± 3